Computed reactions and barriers (gas phase, no zero-point energy; reactants and products apart; closed-shell steps only)

reactant: F[C@@]1(Cl)[S:1][C@H:2]1[SH:3]
product: FC(Cl)([SH:1])[CH:2]=[S:3]
bonds: broken S1–C2, S3–H4; formed S1–H4
reaction energy: 0.4 ± 0.4 kcal/mol
barrier: 34.2 ± 0.4 kcal/mol

reactant: F[C@@:1]1(Cl)[S:2][C@H:3]1S
product: F[C:1](Cl)=[C:3](S)[SH:2]
bonds: broken C1–S2, C3–H4; formed S2–H4
reaction energy: 0.3 ± 0.4 kcal/mol
barrier: 55.2 ± 2.0 kcal/mol

* * *

reactant: CC1(C)C[CH:3]1Br.N/[C:2](O)=C\C#[CH:1]
product: CC1(C)C[C@:3]1(Br)[C@:2](N)(O)C=C=[CH2:1]
bonds: broken C3–H4; formed C1–H4, C2–C3
reaction energy: -13.1 ± 0.8 kcal/mol
barrier: 59.4 ± 0.9 kcal/mol

reactant: CC1(C)C[CH:3]1Br.N/[C:2](O)=C\C#[CH:1]
product: CC1(C)C[C@@:3]1(Br)[CH:1]=C=C[C@@H:2](N)O
bonds: broken C3–H4; formed C1–C3, C2–H4
reaction energy: -14.9 ± 0.8 kcal/mol
barrier: 78.6 ± 0.8 kcal/mol

* * *

reactant: C=C(O[NH2:3])[CH:1]=[O:2]
product: C=C1O[NH:3][CH:1]1[OH:2]
bonds: broken N3–H4; formed C1–N3, O2–H4
reaction energy: 10.8 ± 0.4 kcal/mol
barrier: 55.7 ± 0.4 kcal/mol

reactant: NOC(=[CH2:1])[CH:2]=[O:3]
product: NOC1=[CH:1][CH:2]1[OH:3]
bonds: broken C1–H4; formed C1–C2, O3–H4
reaction energy: 43.1 ± 0.4 kcal/mol
barrier: 72.5 ± 0.4 kcal/mol

* * *

reactant: CC([C:3](C)(N)[N:2]=[CH2:1])=[O:4]
product: C/C(=[C:3](\C)N)[OH:4].[CH:1]#[N:2]
bonds: broken C1–H5, N2–C3; formed O4–H5
reaction energy: 11.9 ± 0.6 kcal/mol
barrier: 45.0 ± 0.6 kcal/mol

reactant: CC([C:3](C)(N)[N:2]=[CH2:1])=[O:4]
product: C/C(=[C:3](/C)N)[OH:4].[CH:1]#[N:2]
bonds: broken C1–H5, N2–C3; formed O4–H5
reaction energy: 16.7 ± 0.6 kcal/mol
barrier: 45.8 ± 0.6 kcal/mol

reactant: C[C:2](N)(N=[CH2:1])[C:3](=O)[CH3:4]
product: C/[C:2](N)=N/[CH3:1].O=[C:3]=[CH2:4]
bonds: broken C2–C3, C4–H5; formed C1–H5
reaction energy: 17.1 ± 0.6 kcal/mol
barrier: 65.1 ± 0.6 kcal/mol

reactant: C=NC(C)(N)C([CH3:1])=[O:2]
product: C=NC(C)(N)C(=[CH2:1])[OH:2]
bonds: broken C1–H3; formed O2–H3
reaction energy: 10.1 ± 0.6 kcal/mol
barrier: 71.5 ± 0.6 kcal/mol

* * *

reactant: C/C(=C/NN)[PH2:3].N=C=N[C:1](=O)[N:2]1OO1
product: C/C(=C/NN)[PH:3][N:2]1OO1.N=C=N[CH:1]=O
bonds: broken C1–N2, P3–H4; formed C1–H4, N2–P3
reaction energy: -5.2 ± 1.0 kcal/mol
barrier: 44.5 ± 1.1 kcal/mol

* * *

reactant: CC/C(C(Br)=[CH2:1])=C(\C(=S)S)[OH:2]
product: CC/C(C(C(=S)S)=[O:2])=C(\Br)[CH3:1]
bonds: broken O2–H3; formed C1–H3
reaction energy: -8.9 ± 0.8 kcal/mol
barrier: 22.5 ± 0.8 kcal/mol

reactant: C=C(Br)/[C:1](CC)=C(/C(=[S:3])[SH:4])[OH:2]
product: C=C(Br)[CH:1](CC)C(C([SH:3])=[S:4])=[O:2]
bonds: broken O2–H5, S4–H6; formed C1–H6, S3–H5
reaction energy: -8.3 ± 0.8 kcal/mol
barrier: 31.8 ± 0.8 kcal/mol

reactant: C=[C:1](/C(CC)=C(/C(=S)S)[OH:3])[Br:2]
product: C=[C:1]=C(CC)C(C(=S)S)=[O:3].[BrH:2]
bonds: broken C1–Br2, O3–H4; formed Br2–H4
reaction energy: 20.8 ± 0.8 kcal/mol
barrier: 32.2 ± 0.8 kcal/mol

* * *

reactant: CN(O)[C:1](C)(N=[O:4])[CH2:2][NH2:3]
product: CN(O)/[C:1](C)=N/[OH:4].[CH2:2]=[NH:3]
bonds: broken C1–C2, N3–H5; formed O4–H5
reaction energy: 4.3 ± 0.7 kcal/mol
barrier: 30.1 ± 0.6 kcal/mol

reactant: C[N:1]([OH:2])[C:3](C)(CN)N=[O:4]
product: C/[C:3](CN)=N\[OH:4].C[N:1]=[O:2]
bonds: broken N1–C3, O2–H5; formed O4–H5
reaction energy: 5.7 ± 0.7 kcal/mol
barrier: 42.0 ± 0.6 kcal/mol

reactant: C[C:3](CN)(N=[O:4])[N:2](O)[CH3:1]
product: C/[C:3](CN)=N\[OH:4].O[N:2]=[CH2:1]
bonds: broken C1–H5, N2–C3; formed O4–H5
reaction energy: -7.2 ± 0.7 kcal/mol
barrier: 43.0 ± 0.7 kcal/mol

reactant: C[C:3](CN)(N=[O:4])[N:2](O)[CH3:1]
product: C/[C:3](CN)=N/[OH:4].O[N:2]=[CH2:1]
bonds: broken C1–H5, N2–C3; formed O4–H5
reaction energy: -6.3 ± 0.6 kcal/mol
barrier: 44.3 ± 0.7 kcal/mol

reactant: CN(O)C(C)(C[NH2:1])[N:2]=O
product: CN(O)C1(C)C[NH:1][NH+:2]1[O-]
bonds: broken N1–H3; formed N1–N2, N2–H3
reaction energy: 30.9 ± 0.6 kcal/mol
barrier: 52.1 ± 2.1 kcal/mol

reactant: CC(CN)(N=O)[N:2]([CH3:1])[OH:3]
product: CC(CN)(N=O)[N:2]=[CH2:1].[OH2:3]
bonds: broken C1–H4, N2–O3; formed O3–H4
reaction energy: -20.9 ± 0.7 kcal/mol
barrier: 60.7 ± 0.7 kcal/mol

* * *

reactant: N=C[C:2]#[CH:1].NBOC[BH2:3]
product: N=C/[CH:2]=[CH:1]/[BH:3]COBN
bonds: broken B3–H4; formed C1–B3, C2–H4
reaction energy: -54.5 ± 0.6 kcal/mol
barrier: -5.7 ± 0.6 kcal/mol

reactant: N=C[C:2]#[CH:1].NBOC[BH2:3]
product: N=C[C:2](=[CH2:1])[BH:3]COBN
bonds: broken B3–H4; formed C1–H4, C2–B3
reaction energy: -53.4 ± 0.7 kcal/mol
barrier: -4.9 ± 0.6 kcal/mol

reactant: N=C[C:2]#[CH:1].NBO[CH2:4][BH2:3]
product: N=C/[C:2](=[CH:1]/[BH2:3])[CH2:4]OBN
bonds: broken B3–C4; formed C1–B3, C2–C4
reaction energy: -45.1 ± 0.6 kcal/mol
barrier: 17.4 ± 0.7 kcal/mol

reactant: BCO[BH:3]N.C(C=[NH:2])#[CH:1]
product: BCO[B:3](N)[NH:2]C=C=[CH2:1]
bonds: broken B3–H4; formed C1–H4, N2–B3
reaction energy: -50.3 ± 0.6 kcal/mol
barrier: 45.1 ± 0.6 kcal/mol

reactant: BCO[BH:3]N.C(C=[NH:2])#[CH:1]
product: BCO[B:3](N)[CH:1]=C=C[NH2:2]
bonds: broken B3–H4; formed C1–B3, N2–H4
reaction energy: -34.2 ± 0.6 kcal/mol
barrier: 54.6 ± 0.6 kcal/mol